Computed reactions and their energies (electronic energies, gas phase; reactants and products apart; closed-shell steps only; machine-learned potential)

reaction, reaction energy (kcal/mol)
CC(CS)/C(F)=N/S>>CC(C#[N+][S-])CS.F  +20 ± 1
CC(CS)/C(F)=N/S>>C/C=C(\F)NS.C=S  +40 ± 1
CC(CS)/C(F)=N/S>>C[C@H](C[S-])[C@H](F)N=[SH+]  +50 ± 2
CC(CS)/C(F)=N/S>>C/C(CS)=C(\F)NS  +12 ± 1
CC(CS)/C(F)=N/S>>C=C(C)/C(F)=N/S.S  +17 ± 1
CNC1=NN(C)C1C>>C=NC(C)C(=N)NC  -31 ± 1
CNC1=NN(C)C1C>>C/C=N\C.CNC#N  -8 ± 1
CNC1=NN(C)C1C>>CNC1N=[N+](C)[C-]1C  +32 ± 1
CNC1=NN(C)C1C>>C/N=C1/NN(C)C1C  +3 ± 1
CNC1=NN(C)C1C>>CCN(C)N=C=NC  +5 ± 1
C/C=C/NCCCC>>C=CCC.CCC=N  +17 ± 1
C/C=C/NCCCC>>CC/C=N/CCCC  -4 ± 1
C=NN/C(CC)=N/OCC>>[CH2-]/[NH+]=N\C(CC)=N\OCC  +13 ± 1
C=NN/C(CC)=N/OCC>>[CH]NN/C(CC)=N/OCC  +40 ± 1
COCC(C)(C)C(C)=N>>C=C(N)C(C)(C)COC  +4 ± 1
COCC(C)(C)C(C)=N>>C=O.CC(=N)C(C)(C)C  +9 ± 1
COCC(C)(C)C(C)=N>>COC(C)(C)CC(C)=N  -2 ± 1
COCC(C)(C)C(C)=N>>C.COCC(C)(C)C#N  +3 ± 1
COCC(C)(C)C(C)=N>>CC#N.COCC(C)C  +5 ± 1
COCC(C)(C)C(C)=N>>CCC(C)(OC)C(C)=N  -1 ± 1
COCC(C)(C)C(C)=N>>C.COCC1(C)N=C1C  +39 ± 1
CCOC(=N)Br>>Br.CCOC#N  +20 ± 1
CCOC(=N)Br>>C=C.NC(=O)Br  +2 ± 1
CCOC(=N)Br>>CCO.N#CBr  +23 ± 1
CCOC(=N)Br>>CCNC(=O)Br  -21 ± 1
CCOC(=N)Br>>CC=O.N=CBr  +17 ± 1
C=NOCC(C)=N>>C=C(C)NCN=O  +11 ± 1
C=NOCC(C)=N>>C=NOCC(=C)N  +3 ± 1
NC1=CC=NC1.NC=C=CS>>N/C=C1\[C@H](S)N2C=C[C@@]1(N)C2  -21 ± 1
NC1=CC=NC1.NC=C=CS>>N[C@H]1/C(=C/S)N2C=C[C@@]1(N)C2  -18 ± 1
NC1=CC=NC1.NC=C=CS>>N/C=C\[C@H](S)[C@H]1C=C(N)C=N1  -38 ± 1